Lowest calculated barriers found (electronic energies, gas phase; products apart; closed-shell steps only; machine-learned potential, ±0.8 kcal/mol)

reaction, barrier, reaction energy (kcal/mol)
CC[C@H](O)CO[C@@H](C=O)CCl>>CCC(O)C=O.O/C=C/CCl  58  10
CC[C@H](O)CO[C@@H](C=O)CCl>>C=C(C=O)OCC(O)CC.Cl  60  14
CC[C@H](O)CO[C@@H](C=O)CCl>>C/C=C/COC(C=O)CCl.O  74  15
CC[C@H](O)CO[C@@H](C=O)CCl>>C=O.CCC(O)CO/C=C/Cl  79  29
CC[C@H](O)CO[C@@H](C=O)CCl>>CCC(COCCCl)OC=O  79  -12
CC[C@H](O)CO[C@@H](C=O)CCl>>CCC(C[OH+][CH-]CCl)OC=O  79  73
CC[C@H](O)CO[C@@H](C=O)CCl>>CC.O=CCOC(C=O)CCl  93  19
CC[C@H](O)CO[C@@H](C=O)CCl>>CCC(O)(C=O)COCCCl  98  -4